Calculated reactions, lowest barriers found (gas phase, no zero-point energy; products apart; closed-shell steps only; from a machine-learned potential, ±3 kJ/mol)

{"reactant": "CC(C)(C)N1COC1=O", "reactions_kj_mol": [{"product": "C=NC(C)(C)C.O=C=O", "barrier": 151, "reaction_energy": -33, "type": "retro-[2+2] cycloaddition"}, {"product": "C=O.CC(C)(C)N=C=O", "barrier": 181, "reaction_energy": 57, "type": "retro-[2+2] cycloaddition"}]}

---

{"reactant": "C/C=C(\\O)C(N)C#C[SiH3]", "reactions_kj_mol": [{"product": "CC=C=O.NC=C=C[SiH3]", "barrier": 234, "reaction_energy": 110}, {"product": "CC1C([SiH3])=CC(N)=C1O", "barrier": 287, "reaction_energy": -114}, {"product": "C#C[SiH3].C/C=C(\\O)C=N", "barrier": 303, "reaction_energy": 96}, {"product": "C=C/C(O)=C/C#C[SiH3].N", "barrier": 341, "reaction_energy": 31, "type": "loss of ammonia"}, {"product": "C/C=C1\\O[C@@H]([SiH3])[C-]2[NH2+][C@H]12", "barrier": 355, "reaction_energy": 194}, {"product": "C/C=C(\\O)C1N/C1=C/[SiH3]", "barrier": 368, "reaction_energy": 46}, {"product": "CC=C=O.NCC#C[SiH3]", "barrier": 391, "reaction_energy": 92}]}

---

{"reactant": "CC(C)C#CP(C)O", "reactions_kj_mol": [{"product": "C#CC(C)C.CP=O", "barrier": 261, "reaction_energy": 114}, {"product": "CC(C)C=C=[P+](C)[O-]", "barrier": 266, "reaction_energy": 34, "type": "[1,4] hydrogen shift"}, {"product": "C=PC#CC(C)C.O", "barrier": 271, "reaction_energy": 144, "type": "loss of water"}, {"product": "C.CC(C)C#CP=O", "barrier": 294, "reaction_energy": 75, "type": "loss of methane"}, {"product": "C.CC(C)=C=C=PO", "barrier": 349, "reaction_energy": 101, "type": "loss of methane"}, {"product": "C#CC(C)C.C=PO", "barrier": 360, "reaction_energy": 134}]}